Easiest computed reactions found for C#Cc1ccc(C#N)cc1, by partner (gas phase, no zero-point energy; relative to separate molecules; closed-shell steps only; from a machine-learned potential)

| partner | products | barrier (kcal/mol) | reaction energy (kcal/mol) |
|---|---|---|---|
| ozone | N#Cc1ccc(C2=COOO2)cc1 | 8.7 ± 0.9 | -62.4 ± 0.9 |
| isoprene | CC1=CCC=C(c2ccc(C#N)cc2)C1 | 23.8 ± 1.1 | -60.0 ± 1.1 |
| nitric acid | N#Cc1ccc(C2=CON(O)O2)cc1 | 33.1 ± 1.0 | -20.6 ± 1.0 |
| acetic acid | CC(=O)O/C=C/c1ccc(C#N)cc1 | 33.2 ± 1.0 | -27.7 ± 1.0 |
| hydrogen cyanide | N#CC1=CC2C=NC=C=C2C=C1 | 43.9 ± 0.8 | 30.2 ± 0.8 |
| ethanol | C=C(OCC)c1ccc(C#N)cc1 | 45.8 ± 0.9 | -35.0 ± 0.9 |
| trimethylphosphine | C=C(CP(C)C)c1ccc(C#N)cc1 | 59.9 ± 2.2 | -36.4 ± 1.0 |